[1,2] shift of a group, calculated (electronic energies, gas phase; closed-shell steps only; from a machine-learned potential)

barrier, reaction energy in kJ/mol
[CH2+]/C=C/C(C)(C)C → C=CC(C)[C+](C)C: 13 ± 1, -18 ± 1
CSC1(F)C=C([O-])OC1=O → CSC1([O-])OC(=O)C=C1F: 72 ± 3, 55 ± 3
O=C1C[C@@H](S)NS[C@]1(Cl)Br → [O-]C1=C(Cl)[S+](Br)NC(S)C1: 157 ± 9, 75 ± 3
O=NPC1(Cl)CO1 → O=N[PH](Cl)=C1CO1: 173 ± 9, 101 ± 9
FC1=C=CC=C(F)S1 → FC1=C[CH-]C#C[S+]1F: 193 ± 2, 160 ± 2
BrC1CPC[SiH2]P1 → Br[PH]1=CCPC[SiH2]1: 195 ± 2, 58 ± 2
CC1=NSC=CN1N → Cc1n([S-])cc[n+]1N: 220 ± 3, -24 ± 2
CP1CCC(Br)OC1 → C=P1(C)CCC(Br)O1: 235 ± 3, 5 ± 2
FC1=C=CC=C(F)S1 → Fc1[c-][s+]c(F)cc1: 241 ± 2, -82 ± 2
CC(C)(C)[N+]#CC(F)F → CC(C)(C)/N=C(\F)[CH+]F: 263 ± 3, 171 ± 3